Calculated barriers (gas phase, electronic energies; relative to separate molecules; closed-shell steps only)

CC1=C(C#N)C(=O)O1
  CC(=O)C(=C=O)C#N   barrier 3 ± 1 kcal/mol  (ring opening)
  CC#CC#N.O=C=O   barrier 45 ± 1 kcal/mol  (retro-[2+2] cycloaddition)
C[C@@H](Br)C[C@]1(C)CCCO1
  Br.C/C=C/C1(C)CCCO1   barrier 49 ± 1 kcal/mol  (loss of hydrogen bromide)
  Br.C=CCC1(C)CCCO1   barrier 53 ± 1 kcal/mol  (loss of hydrogen bromide)
  C/C(=C\C(C)Br)CCCO   barrier 65 ± 1 kcal/mol
  C/C(=C/CCO)CC(C)Br   barrier 83 ± 1 kcal/mol
  C=CC[C@](C)(O)C[C@@H](C)Br   barrier 86 ± 1 kcal/mol
  C[C@]1(O)CCC[C@](C)(Br)C1   barrier 99 ± 2 kcal/mol
  C[C@@H](Br)[C@]1(C)CCCOC1   barrier 100 ± 1 kcal/mol
  CCCO/C(C)=C/C(C)Br   barrier 105 ± 1 kcal/mol
C=CCCSS.SC1C=CC1
  SSCCCC[C@@H]1C=C[C@@H]1S   barrier 34 ± 1 kcal/mol  (addition)
  SSCCCCC1C=C(S)C1   barrier 36 ± 1 kcal/mol  (addition)
  SSCCCC[C@@H]1C=C[C@H]1S   barrier 37 ± 1 kcal/mol  (addition)
  SSCCCCSC1C=CC1   barrier 47 ± 1 kcal/mol  (addition)
  C[C@@H](CCSS)S[C@H]1C=CC1   barrier 49 ± 2 kcal/mol  (addition)
C=CNC(C)(CN)OCBC
  [CH-]=C[NH2+]C(C)(CN)OCBC   barrier 74 ± 1 kcal/mol  ([1,3] hydrogen shift)
  CBCO[C@@]1(C)N[C@@H](C)[C@@H]1N   barrier 100 ± 1 kcal/mol
  C=CNC(C)OCBC.C=N   barrier 114 ± 1 kcal/mol
N=CCOCO
  NC1COCO1   barrier 45 ± 1 kcal/mol
  C=O.N=CCO   barrier 49 ± 1 kcal/mol  (loss of formaldehyde)
  C=CN.O=CO   barrier 54 ± 1 kcal/mol  (loss of formic acid)
  OC/C=N\CO   barrier 89 ± 1 kcal/mol
CCN1OCCC1(C)C
  C/C=N/C(C)(C)CCO   barrier 55 ± 1 kcal/mol
  C/C=N\C(C)(C)CCO   barrier 67 ± 1 kcal/mol
  C=C.CC1(C)CCON1   barrier 73 ± 1 kcal/mol  (loss of ethylene)
  C=C(C)N(C)CC.C=O   barrier 79 ± 1 kcal/mol  (loss of formaldehyde)
  CCN1C(O)CC1(C)C   barrier 86 ± 2 kcal/mol
CC(/C=N/O)=C1\CC1=S
  C=C1C(=S)N(O)C=C1C   barrier 24 ± 2 kcal/mol  ([1,5] shift of a group)
  C/C(C#N)=C1\CC1=S.O   barrier 68 ± 1 kcal/mol  (loss of water)
  C/C(=C/NO)C1=CC1=S   barrier 72 ± 1 kcal/mol  ([1,5] hydrogen shift)
C/N=C/C(=O)O.O=C(Cl)CCF
  CNC(Cl)C(=O)O.O=C=CCF   barrier 31 ± 1 kcal/mol
  CNC(O/C(Cl)=C\CF)C(=O)O   barrier 34 ± 1 kcal/mol  (addition)
  C=N[C@@H](C(=O)O)[C@](O)(Cl)CCF   barrier 50 ± 1 kcal/mol  (addition)